Calculated barriers (gas phase, electronic energies; closed-shell steps only; from a machine-learned potential)

Reactant: CS(=O)(=O)NC(=S)NC=O
Product: CS(=O)([O-])=NC(=S)/[NH+]=C\O
Barrier: 149 ± 3 kJ/mol

Reactant: CS(=O)(=O)NC(=S)NC=O
Product: CS(=O)(=O)N/C(S)=N\C=O
Barrier: 151 ± 3 kJ/mol

Reactant: CS(=O)(=O)NC(=S)NC=O
Product: CS(=O)(=O)/N=C(/S)NC=O
Barrier: 174 ± 3 kJ/mol

Reactant: CS(=O)(=O)NC(=S)NC=O
Product: CS(=O)(O)=NC(=S)NC=O
Barrier: 184 ± 3 kJ/mol

Reactant: CS(=O)(=O)NC(=S)NC=O
Product: CS(=O)(=O)NC(=S)/N=C/O
Barrier: 213 ± 3 kJ/mol

Reactant: CS(=O)(=O)NC(=S)NC=O
Product: CS(=N)(=O)O.O=CN=C=S
Barrier: 220 ± 3 kJ/mol

Reactant: CN(C)NC(N)=S
Product: CN(C)/N=C(\N)S
Barrier: 147 ± 2 kJ/mol

Reactant: CN(C)NC(N)=S
Product: CN(C)NC(=N)S
Barrier: 187 ± 2 kJ/mol

Reactant: CN(C)NC(N)=S
Product: CN(C)/N=C(/[NH3+])[S-]
Barrier: 209 ± 2 kJ/mol

Reactant: CN(C)NC(N)=S
Product: C=NC.N=C(N)S
Barrier: 213 ± 2 kJ/mol

Reactant: CN(C)NC(N)=S
Product: CN(C)[NH2+]C(=N)[S-]
Barrier: 220 ± 2 kJ/mol

Reactant: CN(C)NC(=S)NCCO
Product: CN(C)/N=C(/S)NCCO
Barrier: 151 ± 3 kJ/mol

Reactant: CN(C)NC(=S)NCCO
Product: C=NC.N=C(S)NCCO
Barrier: 221 ± 3 kJ/mol

Reactant: CN(C)NC(=S)NCCO
Product: C=CNC(=S)NN(C)C.O
Barrier: 279 ± 3 kJ/mol

Reactant: CN(C)NC(=S)NCCO
Product: C=CO.CN(C)NC(=N)S
Barrier: 289 ± 3 kJ/mol

Reactant: CN(C)NC(=S)NCCO
Product: CN(C)SC(=N)NCCO
Barrier: 328 ± 9 kJ/mol

Reactant: CNC(N)=S
Product: C/N=C(\N)S
Barrier: 159 ± 2 kJ/mol

Reactant: CNC(N)=S
Product: CNC(=N)S
Barrier: 163 ± 1 kJ/mol

Reactant: CNC(N)=S
Product: C/N=C(/[NH3+])[S-]
Barrier: 193 ± 1 kJ/mol

Reactant: CNC(N)=S
Product: C[NH2+]C(=N)[S-]
Barrier: 195 ± 1 kJ/mol

Reactant: CNC(N)=S
Product: CSC(=N)N
Barrier: 300 ± 2 kJ/mol

Reactant: CNC(N)=S
Product: NC1=NCS1.[H][H]
Barrier: 420 ± 2 kJ/mol

Reactant: COC(=O)NC(=S)NC=O
Product: COC(=O)N/C(S)=N\C=O
Barrier: 138 ± 3 kJ/mol

Reactant: COC(=O)NC(=S)NC=O
Product: COC(=O)/N=C(/S)NC=O
Barrier: 142 ± 3 kJ/mol

Reactant: COC(=O)NC(=S)NC=O
Product: COC(=O)N=C=S.N=CO
Barrier: 158 ± 3 kJ/mol

Reactant: COC(=O)NC(=S)NC=O
Product: COC(=N)O.O=CN=C=S
Barrier: 186 ± 3 kJ/mol

Reactant: COC(=O)NC(=S)NC=O
Product: CO/C(O)=N\C(=S)NC=O
Barrier: 230 ± 3 kJ/mol

Reactant: COC(=O)NC(=S)NC=O
Product: COC(N)=O.O=CN=C=S
Barrier: 249 ± 3 kJ/mol

Reactant: COC(=O)NC(=S)NC=O
Product: COC(=O)N=C=S.NC=O
Barrier: 261 ± 3 kJ/mol

Reactant: C=C(C)NC(=S)NS(C)=O
Product: C=C(C)/N=C(\[S-])N[S+](C)O
Barrier: 127 ± 3 kJ/mol

Reactant: C=C(C)NC(=S)NS(C)=O
Product: CC(C)=[NH+]/C([S-])=N/S(C)=O
Barrier: 129 ± 3 kJ/mol

Reactant: C=C(C)NC(=S)NS(C)=O
Product: C=C(C)N/C([S-])=N/[S+](C)O
Barrier: 143 ± 3 kJ/mol

Reactant: C=C(C)NC(=S)NS(C)=O
Product: C=C(C)NC(=N)S.C=S=O
Barrier: 186 ± 3 kJ/mol

Reactant: C=C(C)NC(=S)NS(C)=O
Product: C=C(C)/N=C(/S)NS(C)=O
Barrier: 206 ± 3 kJ/mol

Reactant: C=C(C)NC(=S)NS(C)=O
Product: C=C(C)/N=C(/[S-])N[S+](C)O
Barrier: 209 ± 3 kJ/mol

Reactant: C=C(C)NC(=S)NS(C)=O
Product: C=C(C)NC(=S)N[S+]([CH2-])O
Barrier: 228 ± 3 kJ/mol

Reactant: C=C(C)NC(=S)NS(C)=O
Product: [CH2-][S+]1NC(=S)NC(C)CO1
Barrier: 300 ± 3 kJ/mol

Reactant: CC(C)(C)NC(=S)NOC(F)(F)F
Product: CC(C)(C)/N=C(/S)NOC(F)(F)F
Barrier: 173 ± 4 kJ/mol

Reactant: CC(C)(C)NC(=S)NOC(F)(F)F
Product: CC(C)(C)[NH2+]/C([S-])=N/OC(F)(F)F
Barrier: 175 ± 4 kJ/mol

Reactant: CC(C)(C)NC(=S)NOC(F)(F)F
Product: C=C(C)C.N=C(S)NOC(F)(F)F
Barrier: 252 ± 4 kJ/mol

Reactant: CC(C)(C)NC(=S)NOC(F)(F)F
Product: CC(C)(C)SC(=N)NOC(F)(F)F
Barrier: 305 ± 4 kJ/mol

Reactant: C=C(C)NC(=S)NC1CC1
Product: CC(C)=[NH+]/C([S-])=N/C1CC1
Barrier: 142 ± 3 kJ/mol

Reactant: C=C(C)NC(=S)NC1CC1
Product: C=C(C)/N=C(\[S-])[NH2+]C1CC1
Barrier: 185 ± 3 kJ/mol

Reactant: C=C(C)NC(=S)NC1CC1
Product: C=C(C)[NH2+]/C([S-])=N/C1CC1
Barrier: 196 ± 3 kJ/mol

Reactant: C=C(C)NC(=S)NC1CC1
Product: CC(C)=NC(=S)NC1CC1
Barrier: 269 ± 3 kJ/mol

Reactant: C=C(C)NC(=S)NC1CC1
Product: C=C(C)NC1=NC(CC)S1
Barrier: 313 ± 3 kJ/mol